Calculated reactions, lowest barriers found (gas phase, no zero-point energy; relative to separate molecules)

# Br.C#C/C=C/C(C)=O

| product | barrier (kcal/mol) | reaction energy (kcal/mol) | kind |
|---|---|---|---|
| C=C=CC(Br)C(C)=O | 25.8 ± 0.6 | -16.7 ± 0.6 | addition |
| CC(=O)CC=C=CBr | 33.8 ± 0.6 | -15.2 ± 0.6 | addition |
| C#CC(Br)CC(C)=O | 36.2 ± 0.7 | -15.0 ± 0.6 | addition |
| C#CCC(Br)C(C)=O | 41.2 ± 0.7 | -16.1 ± 0.6 | addition |

# Br.C=CC(=O)CCC(=O)O

| product | barrier (kcal/mol) | reaction energy (kcal/mol) | kind |
|---|---|---|---|
| O=C(O)CC/C(O)=C/CBr | 6.8 ± 0.7 | -10.4 ± 0.7 | addition |
| O=C(O)CCC(=O)CCBr | 37.8 ± 0.7 | -19.6 ± 0.7 | addition |
| CC(Br)C(=O)CCC(=O)O | 37.9 ± 0.7 | -21.2 ± 0.7 | addition |

# Br.C#C/C=C\C(C)=O

| product | barrier (kcal/mol) | reaction energy (kcal/mol) | kind |
|---|---|---|---|
| C=C(Br)/C=C\C(C)=O | 33.4 ± 2.1 | -28.6 ± 0.6 | addition |
| CC(=O)CC=C=CBr | 34.0 ± 0.6 | -16.5 ± 0.6 | addition |
| CC(=O)/C=C\C=C\Br | 44.6 ± 0.6 | -33.3 ± 0.6 | addition |